Calculated relative energies of isomers, kJ/mol (gas phase, no zero-point energy; best shapes found; from a machine-learned potential, ±2 kJ/mol)

OCC1CC=CSC1  0
C=CCC(C=S)CO  90
C=CCS/C=C/CO  101
C=C[CH-]/[S+]=C\CCO  217

C=C1[NH2+][BH-]=C1C  0
BC(=C)C(C)=N  2
CC(=N)C1BC1  50
C/C(N)=C1/BC1  59
BC=C=C(C)N  65
C=C1[BH-]2[NH2+]C21C  71
CC(=[NH2+])C1=C[BH2-]1  163

N#C/C=C\CC([SiH3])C=S  0
C=CC(C#N)S/C=C/[SiH3]  29
C=CC=C=NC([SiH3])C=S  133

C=CC=C=S  0
S=C1[C@@H]2C[C@H]12  93
SC1=C2CC12  230

N[C@H]1CO[C@H](F)C1  0
C=C(N)CC(O)F  2
NC(CF)CC=O  26
NC(/C=C\F)CO  73
NC(/C=C/F)CO  73

CC(=O)N=C=CC=S  0
CC(=O)N=C=C=CS  72
C/C(O)=N/C1=C=C1S  171